Loss of ethane, calculated barrier and reaction energy (electronic energies, gas phase; products apart; closed-shell steps only)

(barrier, reaction energy; kcal/mol)
CC[SiH](P)[BH-]1[SH+][SiH]1C → CC.C[SiH]1[SH+][BH-]1[SiH]=P: 66.1 ± 0.6, 26.8 ± 0.6
CCC(N)(CO)C[SiH3] → CC.N=C(CO)C[SiH3]: 100.6 ± 0.6, 11.7 ± 0.6
CCC(O)(C#CF)C=O → CC.O=CC(=O)C#CF: 94.8 ± 0.6, 18.2 ± 0.6
CCC(N)(Cl)/C=C(/C)CBr → CC.CC(/C=C(\N)Cl)=C\Br: 80.3 ± 0.7, 24.3 ± 0.7
CC/C(O)=C(\[SiH3])CC → CC.CCC([SiH3])=C=O: 88.7 ± 0.6, 12.0 ± 0.6
CCC(C)(S)C(C)=S → CC.CC(=S)C(C)=S: 77.7 ± 0.6, 18.4 ± 0.6
CCC(=O)/C=C(/C)CBr → C/C(C=C=O)=C\Br.CC: 81.0 ± 0.6, 28.1 ± 0.6
CC[C@H](N)[C@](C)(S)CS → CC.CC(S)(C=N)CS: 102.3 ± 0.6, 15.9 ± 0.6
C/C=C(\C(=O)CC)C(C)C → C=CC(=C=O)C(C)C.CC: 81.7 ± 0.4, 25.9 ± 0.4
CCSC(Br)C#N → CC.N#CC(=S)Br: 79.5 ± 2.1, 21.8 ± 0.5
CC[C@H](O)[C@H]1CCCS1 → CC.O=CC1CCCS1: 92.2 ± 0.6, 15.8 ± 0.6